Lowest calculated barriers found (electronic energies, gas phase; products apart; closed-shell steps only; machine-learned potential)

reactant: C[C@@H]1O[C@@]2(C)CO[C@@H]12
product: C=C1CO[C@H]1[C@H](C)O
reaction energy: -4 ± 1 kcal/mol
barrier: 67 ± 1 kcal/mol

reactant: C[C@@H]1O[C@@]2(C)CO[C@@H]12
product: CC1=COC1.CC=O
reaction energy: +14 ± 1 kcal/mol
barrier: 67 ± 2 kcal/mol

reactant: C[C@@H]1O[C@@]2(C)CO[C@@H]12
product: C=O.CC1=CC(C)O1
reaction energy: +13 ± 1 kcal/mol
barrier: 68 ± 2 kcal/mol


reactant: ClC1=C(Cl)[C@@H]2C[C@H]1CN2
product: C=N.ClC1=CCC=C1Cl
reaction energy: +22 ± 1 kcal/mol
barrier: 43 ± 1 kcal/mol

reactant: ClC1=C(Cl)[C@@H]2C[C@H]1CN2
product: N=C[C@@H]1CC=C(Cl)[C@H]1Cl
reaction energy: -4 ± 1 kcal/mol
barrier: 64 ± 1 kcal/mol

reactant: ClC1=C(Cl)[C@@H]2C[C@H]1CN2
product: ClC1=C(Cl)[C@H]2[CH-][C@@H]1[NH2+]C2
reaction energy: +67 ± 1 kcal/mol
barrier: 75 ± 1 kcal/mol

reactant: ClC1=C(Cl)[C@@H]2C[C@H]1CN2
product: Cl/C=C(\Cl)C1C=CNC1
reaction energy: +6 ± 1 kcal/mol
barrier: 81 ± 2 kcal/mol

reactant: ClC1=C(Cl)[C@@H]2C[C@H]1CN2
product: CC1CN=CC(Cl)=C1Cl
reaction energy: -5 ± 1 kcal/mol
barrier: 105 ± 1 kcal/mol


reactant: CCCC(C)C(C)(C)O
product: CCCC(C)=C(C)C.O
reaction energy: +13 ± 1 kcal/mol
barrier: 70 ± 1 kcal/mol

reactant: CCCC(C)C(C)(C)O
product: C.CCCC(C)C(C)=O
reaction energy: +6 ± 1 kcal/mol
barrier: 86 ± 1 kcal/mol

reactant: CCCC(C)C(C)(C)O
product: C=C(C)O.CCCCC
reaction energy: +20 ± 1 kcal/mol
barrier: 109 ± 1 kcal/mol


reactant: CC(C)/C=C\N=O
product: CC(C)=C/C=N\O
reaction energy: -18 ± 1 kcal/mol
barrier: 24 ± 1 kcal/mol

reactant: CC(C)/C=C\N=O
product: C/C=C/C=N\OC
reaction energy: -7 ± 1 kcal/mol
barrier: 61 ± 1 kcal/mol

reactant: CC(C)/C=C\N=O
product: C[C@@H]1C=NO[C@H]1C
reaction energy: -26 ± 1 kcal/mol
barrier: 62 ± 1 kcal/mol

reactant: CC(C)/C=C\N=O
product: CC(C)C=C=NO
reaction energy: +2 ± 1 kcal/mol
barrier: 63 ± 1 kcal/mol

reactant: CC(C)/C=C\N=O
product: CC1CC=NOC1
reaction energy: -21 ± 1 kcal/mol
barrier: 73 ± 1 kcal/mol


reactant: C/N=C(\N)CCN
product: C=C(N)NC.C=N
reaction energy: +33 ± 1 kcal/mol
barrier: 48 ± 1 kcal/mol

reactant: C/N=C(\N)CCN
product: CN/C(N)=C\CN
reaction energy: +12 ± 1 kcal/mol
barrier: 57 ± 1 kcal/mol

reactant: C/N=C(\N)CCN
product: CN/C(N)=C/CN
reaction energy: +10 ± 1 kcal/mol
barrier: 60 ± 1 kcal/mol

reactant: C/N=C(\N)CCN
product: CN=C=CCN.N
reaction energy: +37 ± 1 kcal/mol
barrier: 85 ± 1 kcal/mol

reactant: C/N=C(\N)CCN
product: CCN.CN=C=N
reaction energy: +25 ± 1 kcal/mol
barrier: 102 ± 1 kcal/mol

reactant: C/N=C(\N)CCN
product: C/N=C(/C)N.C=N
reaction energy: +24 ± 1 kcal/mol
barrier: 105 ± 1 kcal/mol


reactant: C[C@@H](Cl)C(=C=CO)[C@H](N)O
product: CC(Cl)C(=C=CO)C=O.N
reaction energy: +9 ± 1 kcal/mol
barrier: 44 ± 1 kcal/mol

reactant: C[C@@H](Cl)C(=C=CO)[C@H](N)O
product: C=CC(=C=CO)C(N)O.Cl
reaction energy: +19 ± 1 kcal/mol
barrier: 49 ± 1 kcal/mol

reactant: C[C@@H](Cl)C(=C=CO)[C@H](N)O
product: CC(Cl)C#CCO.N=CO
reaction energy: +17 ± 1 kcal/mol
barrier: 56 ± 1 kcal/mol

reactant: C[C@@H](Cl)C(=C=CO)[C@H](N)O
product: CC(Cl)/C(C#CO)=C/N.O
reaction energy: +16 ± 1 kcal/mol
barrier: 69 ± 1 kcal/mol


reactant: COCCN(O)CN
product: C=N.COCCNO
reaction energy: +23 ± 1 kcal/mol
barrier: 62 ± 1 kcal/mol

reactant: COCCN(O)CN
product: COCC/N=C\N.O
reaction energy: -29 ± 1 kcal/mol
barrier: 65 ± 1 kcal/mol


reactant: CCC#CNC(=N)O
product: CCc1[c-][nH+]c(O)[nH]1
reaction energy: +13 ± 1 kcal/mol
barrier: 29 ± 1 kcal/mol

reactant: CCC#CNC(=N)O
product: CCC#CNC(N)=O
reaction energy: -15 ± 1 kcal/mol
barrier: 34 ± 1 kcal/mol

reactant: CCC#CNC(=N)O
product: CCC=C=N.N=C=O
reaction energy: -4 ± 1 kcal/mol
barrier: 42 ± 1 kcal/mol

reactant: CCC#CNC(=N)O
product: CCC#CN=C=N.O
reaction energy: +25 ± 1 kcal/mol
barrier: 60 ± 1 kcal/mol

reactant: CCC#CNC(=N)O
product: CCC=C=NC(=N)O
reaction energy: -5 ± 1 kcal/mol
barrier: 76 ± 1 kcal/mol